Easiest reactions found, calculated (electronic energies, gas phase; relative to separate molecules; products apart, ions in contact; ±0.7 kcal/mol)

Start: C/N=N/C1=CS1.[SiH3]CC1CC1
→ CN/N=C1/SC1[SiH2]CC1CC1: ΔE = -58.0 kcal/mol, barrier 26.5 kcal/mol
→ C/N=N/C(S)=C\[SiH2]CC1CC1: ΔE = -69.0 kcal/mol, barrier 30.6 kcal/mol
→ CN/N=C1/S[C@@H]1[C@@H]1C[C@H]1C[SiH3]: ΔE = -51.4 kcal/mol, barrier 39.9 kcal/mol


Start: CC(N)(Br)CCS
→ CC(=[NH2+])CCS.[Br-]: ΔE = 5.5 kcal/mol, barrier 17.1 kcal/mol
→ Br.C/C(N)=C/CS: ΔE = 19.9 kcal/mol, barrier 22.6 kcal/mol
→ Br.C=C(N)CCS: ΔE = 22.8 kcal/mol, barrier 78.3 kcal/mol